Calculated reactions, lowest barriers found (electronic energies, gas phase; from a machine-learned potential, ±0.02 eV)

**B[C@]1(O)CN2N[C@]21O**

| product | barrier (eV) | reaction energy (eV) |
|---|---|---|
| BN1CC(O)=C(O)N1 | 0.94 | -2.32 |
| BC1(O)CN(N)C1=O | 1.96 | -1.30 |
| BC1(O)CNNC1=O | 2.23 | -1.93 |